Isomers, calculated energies in kcal/mol (gas phase, electronic energies; best shapes found; ±0.6 kcal/mol)

CSC1CCC1=O  0.0
CCC(=C=O)SC  0.8
C=C(O)C(=C)SC  5.4
CSC1=C(O)CC1  10.7

O=c1cc(F)occ1O  0.0
OC1=C=C(F)OC=C1O  45.4
O=C1COC(F)=C=C1O  55.5
O=C/C(O)=C(/O)C#CF  56.6
OC1=C(O)C(F)OC#C1  98.3
O[C@]12C3=C(F)O[C@H]1[C@@]32O  116.8